[1,2] shift of a group: 6 computed examples (gas phase, no zero-point energy; closed-shell steps only; from a machine-learned potential)

(reaction energy, barrier; kcal/mol)
CO/C(P)=C(\OC)SC(C)C | CO[PH2]=C=C(OC)SC(C)C | +12.9 ± 0.8 | 76.2 ± 0.8
CPCC#N | C=[PH](C)C#N | +35.1 ± 0.3 | 87.3 ± 0.3
NCPCCl | C=[PH](N)CCl | +10.6 ± 0.4 | 74.3 ± 0.3
COCP | C=[PH2]OC | +6.2 ± 0.3 | 67.4 ± 0.3
CPC(F)F | C[PH](F)=CF | +10.3 ± 0.4 | 63.1 ± 0.4
CC(=O)PCOC(F)(F)F | C=[PH](OC(F)(F)F)C(C)=O | +12.7 ± 0.7 | 57.0 ± 0.7